Lowest calculated barriers found (gas phase, no zero-point energy; reactants and products apart; closed-shell steps only)

{"reactant": "CCC(/C=C/N)(CN)CO", "reactions_kcal_mol": [{"product": "CC[C@]1(CN)CO[C@@H](N)C1", "barrier": 60.2, "reaction_energy": -9.3, "error": 0.8}, {"product": "C=O.CCC(/C=C/N)CN", "barrier": 88.1, "reaction_energy": 22.5, "error": 0.7, "type": "loss of formaldehyde"}, {"product": "C=N.CCC(/C=C/N)CO", "barrier": 104.5, "reaction_energy": 25.6, "error": 0.7}]}

* * *

{"reactant": "C[C@H]1O/C(=C/CO)C[C@H]1Cl", "reactions_kcal_mol": [{"product": "CC1C=C/C(=C\\CO)O1.Cl", "barrier": 57.5, "reaction_energy": 14.2, "error": 0.7, "type": "loss of hydrogen chloride"}, {"product": "C=CC(Cl)CC(=O)CCO", "barrier": 58.2, "reaction_energy": 2.5, "error": 0.7}, {"product": "C=CC1=C[C@@H](Cl)[C@@H](C)O1.O", "barrier": 60.0, "reaction_energy": 7.0, "error": 0.7, "type": "loss of water"}, {"product": "C=CC(Cl)C/C(O)=C\\CO", "barrier": 70.1, "reaction_energy": 13.7, "error": 0.7}, {"product": "C=C1C[C@@H](Cl)[C@@H](C)O1.C=O", "barrier": 71.3, "reaction_energy": 19.4, "error": 0.7, "type": "loss of formaldehyde"}, {"product": "C[C@H]1O[C@@H]([C@H]2CO2)C[C@H]1Cl", "barrier": 81.3, "reaction_energy": 15.7, "error": 0.7}]}

* * *

{"reactant": "C1=NSC2PCSC=12", "reactions_kcal_mol": [{"product": "N#C[C@]12SCP[C@H]1S2", "barrier": 2.2, "reaction_energy": -60.5, "error": 2.1, "type": "[1,3] shift of a group"}, {"product": "N#CC1=[S+]CPC1[S-]", "barrier": 4.7, "reaction_energy": -20.2, "error": 2.1, "type": "ring opening"}]}

* * *

{"reactant": "C[C@H]1/C(=C/P)[C@@H]1O", "reactions_kcal_mol": [{"product": "CC1=CC/1=C\\P.O", "barrier": 70.3, "reaction_energy": 22.2, "error": 0.5, "type": "loss of water"}, {"product": "C=C/C(=C\\O)CP", "barrier": 70.8, "reaction_energy": -22.6, "error": 0.5}]}

* * *

{"reactant": "C/N=C\\N(C)O.SC1=COCO1", "reactions_kcal_mol": [{"product": "CN(O)CN(C)C1OCOC1=S", "barrier": 29.1, "reaction_energy": -34.4, "error": 0.8, "type": "addition"}, {"product": "CN(O)CN(C)SC1=COCO1", "barrier": 74.1, "reaction_energy": -10.6, "error": 0.8, "type": "addition"}]}

* * *

{"reactant": "O=CP12=NC1C2", "reactions_kcal_mol": [{"product": "C=C/N=P\\C=O", "barrier": 23.4, "reaction_energy": 8.7, "error": 0.4}, {"product": "C=C/N=P/C=O", "barrier": 23.9, "reaction_energy": 3.9, "error": 0.4}, {"product": "OC1N2C=CP12", "barrier": 41.9, "reaction_energy": 21.1, "error": 0.5}]}

* * *

{"reactant": "C[C@H](F)C[C@]1(C)CO1", "reactions_kcal_mol": [{"product": "C[C@@H](C=O)C[C@H](C)F", "barrier": 58.8, "reaction_energy": -18.9, "error": 2.1}, {"product": "C/C(=C\\C(C)F)CO", "barrier": 59.1, "reaction_energy": -7.0, "error": 0.6}, {"product": "C/C=C/C1(C)CO1.F", "barrier": 60.1, "reaction_energy": 14.4, "error": 0.6, "type": "loss of hydrogen fluoride"}, {"product": "C=C(CO)CC(C)F", "barrier": 60.7, "reaction_energy": -6.9, "error": 0.6}, {"product": "C=CCC1(C)CO1.F", "barrier": 61.5, "reaction_energy": 16.9, "error": 0.6, "type": "loss of hydrogen fluoride"}, {"product": "C/C(=C/C(C)F)CO", "barrier": 64.1, "reaction_energy": -7.0, "error": 0.6}]}

* * *

{"reactant": "OC1CC=C(Cl)N=C=N1", "reactions_kcal_mol": [{"product": "N#CN/C(Cl)=C\\CC=O", "barrier": 17.4, "reaction_energy": -15.0, "error": 0.6}, {"product": "N#C/N=C(/Cl)CCC=O", "barrier": 18.1, "reaction_energy": -22.0, "error": 0.7}, {"product": "N=C=N/C(Cl)=C\\CC=O", "barrier": 28.0, "reaction_energy": -14.0, "error": 0.7}, {"product": "N#CN/C(Cl)=C\\C=C/O", "barrier": 39.6, "reaction_energy": -10.8, "error": 0.7}]}